Calculated reaction energies (gas phase, no zero-point energy; products apart; closed-shell steps only; from a machine-learned potential, ±1.1 kcal/mol)

product, reaction energy (kcal/mol)

Reactions of COc1ccc(COP(C)(=O)OC)cc1
COP(C)O.COc1ccc(C=O)cc1	48.7